Calculated reaction energies (electronic energies, gas phase; ±0.6 kcal/mol)

{
 "reactant": "CC[C@H]1CN2C[C@H]2[C@@H]1[SiH3]",
 "reactions_kcal_mol": [
  {
   "product": "CC[C@H]1CN=C(C)[C@@H]1[SiH3]",
   "reaction_energy": -27.8
  },
  {
   "product": "C=C1NC[C@H](CC)[C@H]1[SiH3]",
   "reaction_energy": -19.9
  },
  {
   "product": "CC[C-]1C[NH+]2CC2C1[SiH3]",
   "reaction_energy": 66.1,
   "type": "hydrogen shift"
  }
 ]
}